Computed reactions, easiest found (electronic energies, gas phase; reactants and products apart; closed-shell steps only; from a machine-learned potential)

Reactions of Nc1cc(=O)sn1O.OCO

| product | barrier (eV) | reaction energy (eV) | kind |
|---|---|---|---|
| NC1=[N+]([O-])SC(=O)C1.OCO | 1.13 ± 0.03 | 0.24 ± 0.03 |  |
| N=C1CC(=O)SN1O.OCO | 1.37 ± 0.03 | 0.27 ± 0.04 |  |

Reactions of C[C@@H]1CCC[C@@H](O)O1

| product | barrier (eV) | reaction energy (eV) | kind |
|---|---|---|---|
| CC(O)CCCC=O | 2.17 ± 0.01 | 0.49 ± 0.01 |  |
| CC1CCC=CO1.O | 2.97 ± 0.01 | 0.74 ± 0.01 | loss of water |
| C=CCCCC(O)O | 3.11 ± 0.01 | 0.73 ± 0.01 |  |
| C/C=C/CCC(O)O | 3.49 ± 0.01 | 0.61 ± 0.01 |  |
| C/C=C\CCC(O)O | 3.62 ± 0.01 | 0.65 ± 0.01 |  |
| CCCC(C)OC=O | 3.84 ± 0.02 | -0.09 ± 0.01 |  |
| C[C@@H]1CC[C@H](CO)O1 | 4.61 ± 0.02 | 0.40 ± 0.01 |  |

Reactions of CC[C@@](Cl)(OC)[C@H](N)[C@H](N)O

| product | barrier (eV) | reaction energy (eV) | kind |
|---|---|---|---|
| CC[C@@](Cl)(OC)[C@H](N)C=O.N | 2.06 ± 0.03 | 0.40 ± 0.03 | loss of ammonia |
| CC[C@@](Cl)(OC)[C@H](N)C=N.O | 2.74 ± 0.03 | 0.49 ± 0.03 | loss of water |
| C/C=C(/Cl)[C@H](N)[C@H](N)O.CO | 3.29 ± 0.03 | 0.85 ± 0.03 | loss of methanol |

Reactions of CC/C(=N\O)N1OCS1

| product | barrier (eV) | reaction energy (eV) | kind |
|---|---|---|---|
| CCC(=N\O)/N=S1\CO1 | 0.80 ± 0.09 | -0.66 ± 0.03 | [1,2] shift of a group |
| C=O.CC/C(N=S)=N\O | 1.12 ± 0.09 | -0.68 ± 0.09 | retro-[2+2] cycloaddition |

Reactions of CCC1(CN)CNN1

| product | barrier (eV) | reaction energy (eV) | kind |
|---|---|---|---|
| C=N.CCC(=N)CN | 2.16 ± 0.09 | -0.46 ± 0.03 | retro-[2+2] cycloaddition |

Reactions of CC12CCN(C1=S)C(O)(O)C2

| product | barrier (eV) | reaction energy (eV) | kind |
|---|---|---|---|
| CC1(CC(=O)O)CCN=C1S | 0.92 ± 0.03 | -1.02 ± 0.03 |  |
| CC1(CC(=O)O)CCNC1=S | 1.58 ± 0.03 | -1.58 ± 0.03 |  |
| CC12CCN(C(=O)C1)C2=S.O | 1.87 ± 0.03 | 0.45 ± 0.03 | loss of water |
| CC1(C=S)CC=NC(O)(O)C1 | 2.86 ± 0.04 | -0.08 ± 0.03 |  |
| CC12C=C(O)N(CC1)C2=S.O | 3.32 ± 0.03 | 1.16 ± 0.03 | loss of water |